Calculated barriers (gas phase, no zero-point energy; relative to separate molecules)

C/C=C1/[C@@H:1]2[CH2:2][C@@:3]1(N)[S:4]2 → C/C=C(/[CH:1]=[CH2:2])[C:3](N)=[S:4] (rearrangement): broken C1–S4, C2–C3; barrier 141 ± 9 kJ/mol

N#C[CH2:2]C(C(=S)[CH:3]=[O:4])=[S:1] → N#C/[CH:2]=C1\C(=S)[CH:3]([OH:4])[S:1]1 (rearrangement): broken C2–H5; formed S1–C3, O4–H5; barrier 153 ± 3 kJ/mol

O=CC([C:1](=S)[CH2:2]C#[N:3])=[S:4] → O=CC(=[C:1]=S)[S:4][N:3]=C=[CH2:2] ([3,3] sigmatropic shift): broken C1–C2; formed N3–S4; barrier 181 ± 3 kJ/mol

N#C[CH2:2]C(=[S:1])[C:4](C=O)=[S:3] → N#C/[CH:2]=C1/[S:1][S:3][CH:4]1C=O (rearrangement): broken C2–H5; formed S1–S3, C4–H5; barrier 283 ± 9 kJ/mol

CO[C:3](CBr)=[O:4].O1[C@@H]2C(=[O:1])[C@H:2]12 → CO[C@@:3](CBr)([O:1]C1=[C:2]2O[C@H]12)[OH:4] (addition): broken C2–H5; formed O1–C3, H5–O4; barrier 169 ± 4 kJ/mol

CO[C:3](CBr)=[O:4].O1[C@H]2C(=[O:1])[C@@H:2]12 → CO[C@@:3](CBr)([O:1]C1=[C:2]2O[C@@H]12)[OH:4] (addition): broken C2–H5; formed O1–C3, H5–O4; barrier 172 ± 3 kJ/mol

COC(=[O:3])[CH2:4]Br.O1[C@H]2[C@@H]1[C:2]2=[O:1] → CO/C([O:3][C@:2]1([OH:1])[C@H]2O[C@H]21)=[CH:4]/Br (addition): broken C4–H5; formed O1–H5, C2–O3; barrier 179 ± 3 kJ/mol